Computed activation energies (gas phase, electronic energies; relative to separate molecules; closed-shell steps only; machine-learned potential)

C=C/C=C/SC.CC1=C[C@H]2N[C@@H]12
- CS[C@H]1C=CC[C@@H]2[C@H]3N[C@H]3[C@]12C: barrier 17.9 ± 0.9 kcal/mol  ([4+2] cycloaddition)
- C=C[C@@H](CSC)[C@]1(C)C=C2N[C@H]21: barrier 72.8 ± 0.9 kcal/mol  (addition)

---

C1=C[C@@H]2N=N[C@H]12.N#CC1=C(S)N1
- C1=C[C@@H]2N=N[C@H]12.N#CC(N)=C=S: barrier 5.2 ± 0.9 kcal/mol
- N#CC(=C=S)NC1C=CC=NN1: barrier 19.8 ± 0.8 kcal/mol

---

C/C=C(\CC)N=C=C(C)N
- CCC(CC)=N[C]C(C)=N: barrier 59.6 ± 0.7 kcal/mol  ([1,6] hydrogen shift)

---

C/C=N/C(C)/C(C)=N/CO
- C/C=N/C(C)C(C)=N.C=O: barrier 43.6 ± 0.7 kcal/mol  (loss of formaldehyde)
- C=NC(=C)C(C)/N=C/C.O: barrier 67.4 ± 0.7 kcal/mol  (loss of water)

---

C/C=C/C=N\O.COPCS
- COP(CS)C(C)C/C=N\O: barrier 39.2 ± 0.8 kcal/mol  (addition)

---

C/C(NN)=C(\C)C(=O)F
- CC(=C=O)/C(C)=N/N.F: barrier 26.3 ± 0.6 kcal/mol  (loss of hydrogen fluoride)
- CC1=C(C)C(O)(F)NN1: barrier 43.4 ± 0.7 kcal/mol

---

BC(=C)CC=C.OC1(CS)CC1
- BC(=C)CC(C)SCC1(O)CC1: barrier 48.5 ± 0.8 kcal/mol  (addition)

---

O=C(Cl)C(C(=O)Br)=C1CC1
- C=C(CBr)C(=C=O)C(=O)Cl: barrier 28.0 ± 0.7 kcal/mol
- O=C(Cl)C1=C(Br)OC12CC2: barrier 45.4 ± 0.7 kcal/mol  (ring closure (ring of 4))
- Br.O=C=C(C(=O)Cl)C1=CC1: barrier 46.8 ± 0.7 kcal/mol  (loss of hydrogen bromide)

---

CCC(O)OCCCO
- CCC=O.OCCCO: barrier 45.9 ± 0.4 kcal/mol
- CCC(=O)O.CCCO: barrier 92.4 ± 0.4 kcal/mol
- C=O.CCOC(O)CC: barrier 94.6 ± 0.4 kcal/mol  (loss of formaldehyde)
- CC[C@H](O)O[C@@H](C)CO: barrier 100.6 ± 0.4 kcal/mol

---

C=C/C=C(\O)F.CC1=NNC1N
- C[C@]12CC=C[C@@](O)(F)N1N[C@@H]2N: barrier 21.4 ± 0.9 kcal/mol  ([4+2] cycloaddition)
- C[C@]12[C@@H](N)NN1CC=C[C@]2(O)F: barrier 24.9 ± 0.8 kcal/mol  ([4+2] cycloaddition)
- CC1=NN(C/C=C\[C@H](O)F)[C@H]1N: barrier 38.7 ± 0.8 kcal/mol  (addition)

---

C[BH2-][O+](C)CC1CCC1
- CBOC.CC1CCC1: barrier 58.3 ± 0.7 kcal/mol
- C.CBOCC1CCC1: barrier 61.7 ± 0.7 kcal/mol  (loss of methane)

---

CC1(CBr)CCC1
- CC/C=C(/C)CBr: barrier 76.6 ± 2.1 kcal/mol